Easiest computed reactions found for C=Cc1ccc(Cl)cc1, by partner (gas phase, no zero-point energy; relative to separate molecules; closed-shell steps only; machine-learned potential, ±0.8 kcal/mol)

| partner | products | barrier (kcal/mol) | reaction energy (kcal/mol) |
|---|---|---|---|
| methylborane | CBC(C)c1ccc(Cl)cc1 | -4 | -33 |
| phosphaethene | ClC1=CC2PCCC=C2C=C1 | 14 | -19 |
| cyclopentadiene | C=C[C@]12C=CC(Cl)=C[C@H]1[C@@H]1C=C[C@H]2C1 | 31 | 7 |
| hydrogen cyanide | ClC1=CC2N=CCC=C2C=C1 | 33 | 4 |
| N,N-dimethylvinylamine | C=CC1=C[C@H]2C(Cl)=C[C@@H]1C[C@H]2N(C)C | 33 | 3 |
| 1-methoxybutadiene | C=CC1=CC=C(Cl)[C@H]2CC=C[C@H](OC)[C@@H]12 | 36 | -8 |
| imidazole | ClC1=C[C@H]2C(=CCN3C=CN[C@@H]23)C=C1 | 41 | 26 |
| methylamine | CNCCc1ccc(Cl)cc1 | 45 | -18 |
| hydroxylamine | CC(ON)c1ccc(Cl)cc1 | 46 | -18 |
| water | CC(O)c1ccc(Cl)cc1 | 57 | -13 |